Isomers by computed energy, kcal/mol (electronic energies, gas phase; best shapes found; ±0.7 kcal/mol)

C[C@@H]1[C@@H]2C[C@@]1(C)[C@@H](O)N2 < C[C@H]1[C@@H](C)[C@@H]2OCN[C@H]12 < C/C=C(C)/C=C/NCO < CC1=C[C@H](NCO)[C@H]1C
0.0, 1.5, 1.8, 14.0

C=C(F)[C@H](C)[C@@H](C)OCC < C=C(CCF)C(C)OCC < CCO[C@H](C)[C@H](C)/C=C/F < CCO[C@H](C)[C@@]1(C)C[C@H]1F
0.0, 2.8, 4.0, 8.5